Isomers, calculated energies in kcal/mol (gas phase, electronic energies; best shapes found)

isomer,energy
NCC1(Br)C=NCCC1=O,0.0
C=C(Br)C(=O)CC/N=C\N,10.3 ± 0.7
C=NCCC(=O)/C(Br)=C\N,11.2 ± 0.7
NC/C(Br)=C1/CCN=CO1,12.1 ± 0.7
C=NCCC(=O)/C(Br)=C/N,13.3 ± 0.7
[C-]#[N+]CC/C(O)=C(\Br)CN,25.2 ± 0.7
C=N[C@@H]1OC(=C)[C@@]1(Br)CN,36.8 ± 0.7

isomer,energy
C[C@@H]1C=CO[C@H]1C,0.0
CCC(C)C=C=O,3.4 ± 0.3
C[C@@H]1C(C=O)[C@H]1C,6.6 ± 0.3
C=CC(C)/C=C\O,12.5 ± 0.3
C=CC(C)/C=C/O,14.0 ± 0.3
C[C@@H]1C(=CO)[C@H]1C,27.1 ± 0.3

isomer,energy
C=C1NC=NCC1C=O,0.0
C=CC(=C)NCN=C=O,2.2 ± 0.6
CC1=NCN2CC1C2=O,10.3 ± 0.6
C=C1NCN2CC1C2=O,17.7 ± 0.6
C=C1C=C([O-])[N+](=C)CN1,27.1 ± 0.7
C=C1NCN2CC1=C2O,83.0 ± 0.6

isomer,energy
C=C1CCN(C)/C1=C/[SiH3],0.0
C=CC(=C)/C(C[SiH3])=N/C,14.1 ± 0.6
CC1=C(C=[SiH2])N(C)CC1,20.6 ± 0.6

isomer,energy
CC(C)[C@@H](N)C(=O)[C@H](O)Cl,0.0
CC(C)C(=N)[C@H](O)[C@H](O)Cl,5.9 ± 0.7
CC(C)=C(N)[C@H](O)[C@H](O)Cl,6.8 ± 0.7
CC(C)/C(N)=C(\O)C(O)Cl,9.3 ± 0.7
CC(C)[C@@]1(N)O[C@@H]1[C@H](O)Cl,15.4 ± 0.7

isomer,energy
CC/C(O)=C(/C=O)SNC,0.0
CCC(=O)/C(=C\O)SNC,0.2 ± 0.7
CNS/C(=C/O)C1(O)CC1,30.5 ± 0.7

isomer,energy
CC1(N)CCCN=C1Cl,0.0
C/C(N)=C/CC/N=C\Cl,16.4 ± 0.6
C=C[C@@]1(C)NCN[C@H]1Cl,18.5 ± 0.7
C=C[C@@](C)(N)[C@H](Cl)N=C,25.4 ± 0.6
C=[C-][C@@](C)([NH3+])[C@H](Cl)N=C,95.3 ± 0.6

isomer,energy
CCCC1COCN1,0.0
C=NC(CO)CCC,6.9 ± 0.6
CC/C=C/COCN,11.5 ± 0.6
CC/C=C/NCOC,15.6 ± 0.6

isomer,energy
CC[C@@H]1CC[C@](O)(CC)C1,0.0
C=C(CC)CC(C)(O)CC,14.8 ± 0.4
CC[C@@]1(C)C[C@@](C)(CC)O1,15.3 ± 0.4

isomer,energy
C/C=C/C(C)BN,0.0
C=CC(BN)CC,1.8 ± 0.5
CCC(B=N)CC,2.7 ± 0.5
CCCC(C)B=N,6.0 ± 0.5
CC[C@@H]1B(N)[C@@H]1C,16.3 ± 0.5